[R]COCOC: computed barriers for 5 substituents R (gas phase, electronic energies; products apart; closed-shell steps only; lowest routes found; from a machine-learned potential)

R = hydroxy: COCOCO → C.C=O.O=CO

barrier, reaction energy (kJ/mol)
R = dimethylamino, 371 ± 2, -8 ± 2
R = hydroxy, 380 ± 1, 1 ± 1
R = methyl, 385 ± 1, 65 ± 1
R = cyanomethyl, 398 ± 2, 82 ± 2
R = methoxymethyl, 398 ± 1, 71 ± 1